Calculated reaction energies (gas phase, no zero-point energy; products apart; closed-shell steps only; ±2 kJ/mol)

C/C=[C:3](\C#[C:4]O)[O:2]C#[C:1]C>>CC=[C:3]=C=[C:4](O)[C:1](C)=C=[O:2]
broken O2-C3; formed C1-C4
ΔE -189 kJ/mol

C[C:1]#CO/[C:2](C#CO)=[CH:3]/C>>C[C@@:1]12[C]O[C@:2]1(C#CO)[C@H:3]2C
formed C1-C2, C1-C3
ΔE +141 kJ/mol

CC#CO/C(=C/C)[C:1]#C[OH:2]>>CC#CO/C(=C/C)[CH:1]=C=[O:2]
broken O2-H3; formed C1-H3
ΔE -134 kJ/mol

C/[CH:1]=C(\N)[CH2:2][CH:3](C)[CH3:4]>>C[CH2:1]C(N)=[CH2:2].C[CH:3]=[CH2:4]
broken C2-C3, C4-H5; formed C1-H5
ΔE +107 kJ/mol

CC(C)C/C(=[CH:1]/C)[NH2:2]>>CC(C)CC([CH2:1]C)=[NH:2]
broken N2-H3; formed C1-H3
ΔE -11 kJ/mol

C/C=C(\[NH2:1])[CH2:2]C(C)C>>C/C=C(\[NH3+:1])[CH-:2]C(C)C
broken C2-H3; formed N1-H3
ΔE +282 kJ/mol